Easiest reactions found, calculated (gas phase, no zero-point energy; products apart; closed-shell steps only; from a machine-learned potential)

# CC(/C=N/O)NS
- CC(C#N)NS.O: barrier 61.1 ± 0.5 kcal/mol, ΔE -32.3 ± 0.5 kcal/mol  (loss of water)
# CNC(Cl)/C=C/C=O
- C/N=C/C=C/C=O.Cl: barrier 21.5 ± 0.6 kcal/mol, ΔE 12.4 ± 0.6 kcal/mol  (loss of hydrogen chloride)
- C/N=C\C=C\C=O.Cl: barrier 23.5 ± 0.6 kcal/mol, ΔE 14.6 ± 0.6 kcal/mol  (loss of hydrogen chloride)
- CNC=C=CC=O.Cl: barrier 33.6 ± 0.6 kcal/mol, ΔE 29.1 ± 0.6 kcal/mol  (loss of hydrogen chloride)
- CN/C=C/C=C=O.Cl: barrier 44.7 ± 0.6 kcal/mol, ΔE 16.7 ± 0.6 kcal/mol  (loss of hydrogen chloride)
- CN[C@@H](Cl)[C@@H]1C=CO1: barrier 51.3 ± 0.6 kcal/mol, ΔE 24.2 ± 0.6 kcal/mol  (ring closure (ring of 4))
- C=N.O=CC/C=C/Cl: barrier 63.1 ± 0.6 kcal/mol, ΔE 24.3 ± 0.6 kcal/mol
- CN1[C@@H](Cl)[C@@H]1CC=O: barrier 73.5 ± 0.6 kcal/mol, ΔE 16.3 ± 0.6 kcal/mol
- CN1[C@H](CC=O)[C@@H]1Cl: barrier 74.1 ± 0.6 kcal/mol, ΔE 14.5 ± 0.6 kcal/mol
# CC1(N)CCPO1
- CC(=N)CCPO: barrier 40.3 ± 0.5 kcal/mol, ΔE 6.1 ± 0.5 kcal/mol
- C=C(N)CCPO: barrier 44.2 ± 0.5 kcal/mol, ΔE 14.6 ± 0.5 kcal/mol
- CC(=O)CCPN: barrier 45.3 ± 0.5 kcal/mol, ΔE 9.3 ± 0.5 kcal/mol
- C=C1CCPO1.N: barrier 77.1 ± 0.5 kcal/mol, ΔE 21.7 ± 0.5 kcal/mol  (loss of ammonia)
- CC(N)(O)CC=P: barrier 80.9 ± 0.5 kcal/mol, ΔE 28.9 ± 0.5 kcal/mol
- C.N=C1CCPO1: barrier 91.4 ± 2.1 kcal/mol, ΔE 12.3 ± 0.5 kcal/mol  (loss of methane)
- CCPOC(C)=N: barrier 97.4 ± 0.5 kcal/mol, ΔE 8.0 ± 0.5 kcal/mol